Substituent effects on [R]C(N)C(=O)O (loss of water), computed (gas phase, electronic energies; products apart; closed-shell steps only; lowest routes found; machine-learned potential)

R = methoxymethyl: COCC(N)C(=O)O → COCC(N)=C=O.O

| R | barrier (kcal/mol) | reaction energy (kcal/mol) |
|---|---|---|
| difluoromethyl | 85.4 ± 0.6 | +41.3 ± 0.6 |
| oxiranyl | 81.7 ± 0.6 | +41.0 ± 0.6 |
| ethyl | 85.0 ± 0.5 | +42.0 ± 0.5 |
| cyano | 75.3 ± 0.5 | +37.8 ± 0.5 |
| cyclobutyl | 83.9 ± 0.6 | +41.5 ± 0.6 |
| tert-butyl | 82.9 ± 0.6 | +40.7 ± 0.6 |
| methoxymethyl | 83.7 ± 0.6 | +43.4 ± 0.6 |
| phenyl | 82.2 ± 0.8 | +37.4 ± 0.8 |
| trimethylsilyl | 75.0 ± 0.7 | +35.8 ± 0.6 |
| 4-aminophenyl | 82.1 ± 0.8 | +38.4 ± 0.8 |
| isopropenyl | 77.8 ± 0.6 | +35.2 ± 0.6 |
| aminomethyl | 87.7 ± 0.5 | +42.2 ± 0.5 |
| dimethylphosphino | 74.4 ± 0.6 | +38.2 ± 0.6 |
| 2-furyl | 78.4 ± 0.7 | +38.1 ± 0.7 |
| chloromethyl | 79.3 ± 0.5 | +42.5 ± 0.5 |
| 2-thienyl | 80.2 ± 0.7 | +38.8 ± 0.7 |
| 4-fluorophenyl | 83.2 ± 0.8 | +38.2 ± 0.8 |
| isopropyl | 81.7 ± 0.6 | +42.1 ± 0.6 |
| cyanomethyl | 80.2 ± 0.6 | +43.0 ± 0.6 |
| dimethylamino | 82.6 ± 0.6 | +44.3 ± 0.6 |
| silyl | 76.8 ± 0.4 | +35.6 ± 0.4 |
| cyclopropyl | 81.3 ± 0.6 | +42.1 ± 0.6 |
| phenoxy | 83.3 ± 0.8 | +48.2 ± 0.8 |
| carboxy | 69.8 ± 0.6 | +31.7 ± 0.6 |
| benzyl | 83.9 ± 0.9 | +43.3 ± 0.8 |